Computed activation energies (gas phase, no zero-point energy; relative to separate molecules; machine-learned potential, ±0.6 kcal/mol)

Reactions of C=[N+](C)[O-].OCCCCl

| product | barrier (kcal/mol) | kind |
|---|---|---|
| CN(O)COCCCCl | 23.0 | addition |
| OCCCCl.[CH]N(C)O | 23.8 |  |
| C=[N+](C)OCCCO.[Cl-] | 39.0 | substitution at carbon |